Isomers by computed energy, kcal/mol (gas phase, no zero-point energy; best shapes found; from a machine-learned potential, ±0.8 kcal/mol)

| isomer | energy |
|---|---|
| CC(=S)[C@]12CN1[C@H](C)C[C@@H]2C | 0.0 |
| C=C1SC(C)(C)C12CN2CC | 14.2 |
| C=C(C)C1(C(C)=S)CN1CC | 17.6 |
| C=C(C)C1(C(=C)S)CN1CC | 20.2 |
| C=C1C[C@](C)(S)[C@@]12CN2CC | 24.7 |